[1,3] shift of a group, calculated (gas phase, no zero-point energy; closed-shell steps only; from a machine-learned potential, ±2 kJ/mol)

reaction energy in kJ/mol
- O=CCCF → C=COCF: 51
- COCNCSC → COC[NH+](C)C[S-]: 95
- CNC(=S)C(=O)O → CSC(=N)C(=O)O: 16
- O=NO/C=C/CO → O=CC(CO)N=O: -46
- CP(C)C(=O)CC=O → C=C([O-])[P+](C)(C)C=O: 120